Isomers by computed energy, kcal/mol (electronic energies, gas phase; best shapes found; from a machine-learned potential, ±0.6 kcal/mol)

Oc1cccc(Br)n1  0.0
O=C1C=CCC(Br)=N1  20.6
OC1=C=CCC(Br)=N1  82.0